Reactions found by calculation (gas phase, electronic energies; products apart, ions in contact; closed-shell steps only)

reactant: C1CC(=[O:3])[O:4][N:2]([CH3:1])O1
product: C(CC([OH:3])=[O:4])O[N:2]=[CH2:1]
bonds: broken C1–H5, N2–O4; formed O3–H5
barrier: 1.64 ± 0.03 eV
reaction energy: -1.28 ± 0.02 eV

reactant: C[N:1]1[O:2][CH2:3][CH2:4][C:5](=O)[O:6]1
product: C[N:1]=[O:2].O=[C:5]=[O:6].[CH2:3]=[CH2:4]
bonds: broken N1–O6, O2–C3, C4–C5
barrier: 2.15 ± 0.03 eV
reaction energy: -0.15 ± 0.02 eV

reactant: C[N:1]1[O:2]CC[C:3](=O)[O:4]1
product: C[N:1]=[O:4].O=[C:3]1CC[O:2]1
bonds: broken N1–O2, C3–O4; formed O2–C3
barrier: 2.43 ± 0.03 eV
reaction energy: 0.37 ± 0.02 eV

reactant: O=C1CC[O:3][N:2]([CH3:1])O1
product: O=C(CC[OH:3])O[N:2]=[CH2:1]
bonds: broken C1–H4, N2–O3; formed O3–H4
barrier: 2.59 ± 0.02 eV
reaction energy: -1.04 ± 0.02 eV

reactant: C[N:1]1[O:2]C[CH2:3][C:4](=O)[O:5]1
product: C[N:1]=[O:5].O=[C:4]=[CH:3]C[OH:2]
bonds: broken N1–O2, C3–H6, C4–O5; formed O2–H6
barrier: 3.34 ± 0.02 eV
reaction energy: 1.08 ± 0.02 eV


reactant: C[N:3](SCCC(=N)N)[S:2][CH3:1]
product: C[NH:3]SCCC(=N)N.[CH2:1]=[S:2]
bonds: broken C1–H4, S2–N3; formed N3–H4
barrier: 2.45 ± 0.03 eV
reaction energy: 0.78 ± 0.03 eV

reactant: CSN(C)[S:1][CH2:2][CH2:3]C(=N)N
product: CSN(C)[SH:1].N=C(N)[CH:3]=[CH2:2]
bonds: broken S1–C2, C3–H4; formed S1–H4
barrier: 3.31 ± 0.03 eV
reaction energy: 1.09 ± 0.03 eV

reactant: CSN(C)SC[CH2:1]C(=N)[NH2:2]
product: CSN(C)SC/[CH:1]=C(/[NH-])[NH3+:2]
bonds: broken C1–H3; formed N2–H3
barrier: 3.33 ± 0.03 eV
reaction energy: 1.98 ± 0.03 eV

reactant: CSN(C)SC[CH2:1][C:2](=N)[NH2:3]
product: CSN(C)SC[CH3:1].N=[C:2]=[NH:3]
bonds: broken C1–C2, N3–H4; formed C1–H4
barrier: 4.27 ± 0.03 eV
reaction energy: 0.93 ± 0.03 eV

reactant: CSN(C)SC[CH2:1][C:2](N)=[NH:3]
product: CSN(C)SC[CH3:1].N[C:2]#[N:3]
bonds: broken C1–C2, N3–H4; formed C1–H4
barrier: 4.51 ± 0.03 eV
reaction energy: 0.78 ± 0.03 eV


reactant: CC(=O)/[CH:1]=C(/[O-])CP(C)[CH3:2]
product: CC(=O)[CH2:1]C(=O)CP(C)[CH2-:2]
bonds: broken C2–H3; formed C1–H3
barrier: 1.83 ± 0.03 eV
reaction energy: 1.60 ± 0.03 eV

reactant: CP(C)C/C([O-])=C\C([CH3:1])=[O:2]
product: CP(C)C/C([O-])=C\C(=[CH2:1])[OH:2]
bonds: broken C1–H3; formed O2–H3
barrier: 2.58 ± 0.03 eV
reaction energy: 1.16 ± 0.03 eV

reactant: CP(C)C/C([O-])=[CH:2]\C(=O)[CH3:1]
product: CP(C)CC(=O)[CH2:2]C([O-])=[CH2:1]
bonds: broken C1–H3; formed C2–H3
barrier: 3.03 ± 0.03 eV
reaction energy: 0.83 ± 0.03 eV

reactant: CC(=[O:1])/[CH:2]=C(/[O-])CP(C)C
product: CC([OH:1])=[C:2]=C([O-])CP(C)C
bonds: broken C2–H3; formed O1–H3
barrier: 3.12 ± 0.03 eV
reaction energy: 1.89 ± 0.03 eV


reactant: C[B:1]1C=[C:2]1[CH2:3][F:4]
product: C[B:1](C=[C:2]=[CH2:3])[F:4]
bonds: broken B1–C2, C3–F4; formed B1–F4
barrier: 2.40 ± 0.02 eV
reaction energy: -1.89 ± 0.02 eV

reactant: C[B:1]1C=[C:2]1[CH2:3]F
product: C[BH:1]C=[C:2]=[CH:3]F
bonds: broken B1–C2, C3–H4; formed B1–H4
barrier: 3.05 ± 0.02 eV
reaction energy: 0.79 ± 0.02 eV

reactant: C[B:1]1[CH:2]=[C:3]1CF
product: C[BH:1][C:2]#[C:3]CF
bonds: broken B1–C3, C2–H4; formed B1–H4
barrier: 3.17 ± 0.02 eV
reaction energy: 0.44 ± 0.02 eV

reactant: FC[C:3]1=C[B:2]1[CH3:1]
product: FC/[CH:3]=C/[B:2]=[CH2:1]
bonds: broken C1–H4, B2–C3; formed C3–H4
barrier: 3.26 ± 0.02 eV
reaction energy: 0.88 ± 0.02 eV

reactant: FCC1=[CH:3][B:2]1[CH3:1]
product: FCC([B:2]=[CH2:1])=[CH2:3]
bonds: broken C1–H4, B2–C3; formed C3–H4
barrier: 3.31 ± 0.02 eV
reaction energy: 0.93 ± 0.02 eV

reactant: CB1C([CH2:2][F:3])=[CH:1]1
product: CB1C(=[CH2:2])[CH:1]1[F:3]
bonds: broken C2–F3; formed C1–F3
barrier: 3.42 ± 0.02 eV
reaction energy: 1.22 ± 0.02 eV


reactant: C[C@@H](Cl)[C@@H:1]([OH:2])[N:3](C)C
product: CC(Cl)[CH:1]=[O:2].C[NH:3]C
bonds: broken C1–N3, O2–H4; formed N3–H4
barrier: 1.76 ± 0.02 eV
reaction energy: 0.70 ± 0.02 eV

reactant: CN(C)[C@H:3](O)[C@@H:1](C)[Cl:2]
product: CN(C)/[C:3](O)=[CH:1]/C.[ClH:2]
bonds: broken C1–Cl2, C3–H4; formed Cl2–H4
barrier: 2.60 ± 0.02 eV
reaction energy: 0.61 ± 0.02 eV

reactant: C[N:4](C)[C@H](O)[C@@H:2]([CH3:1])[Cl:3]
product: C[NH+:4](C)C(O)[CH:2]=[CH2:1].[Cl-:3]
bonds: broken C1–H5, C2–Cl3; formed N4–H5
barrier: 2.73 ± 0.02 eV
reaction energy: 0.38 ± 0.02 eV

reactant: CN(C)[C@@H:2]([C@@H:1](C)Cl)[OH:3]
product: CN(C)[CH:2]=[O:3].C[CH2:1]Cl
bonds: broken C1–C2, O3–H4; formed C1–H4
barrier: 3.09 ± 0.03 eV
reaction energy: -0.11 ± 0.02 eV

reactant: C[C@@H](Cl)[C@H:1](N(C)C)[OH:2]
product: CC(Cl)[C:1](N(C)C)=[O:2].[H:3][H:4]
bonds: broken C1–H3, O2–H4; formed H3–H4
barrier: 3.37 ± 0.02 eV
reaction energy: 0.39 ± 0.02 eV


reactant: BC[C@H]1[S:1][Si@@H:2]1CC
product: BCC1[SH+:1][Si-:2]1CC
bonds: broken Si2–H3; formed S1–H3
barrier: 1.83 ± 0.02 eV
reaction energy: 1.47 ± 0.02 eV

reactant: B[CH2:1][C@@H:2]1[Si@@H](CC)[S:3]1
product: B/[CH:1]=[CH:2]\[SiH](CC)[SH:3]
bonds: broken C1–H4, C2–S3; formed S3–H4
barrier: 1.92 ± 0.09 eV
reaction energy: -0.31 ± 0.02 eV

reactant: BC[C@H]1[S:1][Si@@H:2]1[CH2:3]C
product: BCC([SH:1])/[SiH:2]=[CH:3]/C
bonds: broken S1–Si2, C3–H4; formed S1–H4
barrier: 2.98 ± 0.02 eV
reaction energy: 1.87 ± 0.02 eV


reactant: O/C=C/[CH:1]=C/C=[CH:2]/Br
product: O/C=C/[C@@H:1]1C=C[C@H:2]1Br
bonds: formed C1–C2
barrier: 1.72 ± 0.02 eV
reaction energy: 0.60 ± 0.02 eV

reactant: Br/C=C/[CH:1]=C/C=C/[OH:2]
product: Br/C=C/[CH2:1]/C=C/C=[O:2]
bonds: broken O2–H3; formed C1–H3
barrier: 3.64 ± 0.02 eV
reaction energy: -0.05 ± 0.02 eV

reactant: Br/C=C/C=C/[CH:2]=[CH:1]/[OH:3]
product: Br/C=C/C=C/[C:2]#[CH:1].[OH2:3]
bonds: broken C1–O3, C2–H4; formed O3–H4
barrier: 3.83 ± 0.03 eV
reaction energy: 1.30 ± 0.02 eV

reactant: O/C=[CH:1]/C=C/C=[CH:2]/Br
product: OC=[C:1]=C/C=C/[CH2:2]Br
bonds: broken C1–H3; formed C2–H3
barrier: 4.27 ± 0.03 eV
reaction energy: 0.77 ± 0.02 eV


reactant: C[C@:1]12C[C@H:2]1[S:3][C@@H:4]2Cl
product: C/[C:1](C[CH:2]=[S:3])=[CH:4]\Cl
bonds: broken C1–C2, S3–C4
barrier: 1.90 ± 0.09 eV
reaction energy: -0.36 ± 0.02 eV

reactant: C[C@]12[CH2:1][C@H:2]1[S:3][C@@H:4]2Cl
product: C[C@@]1([CH:2]=[S:3])[CH2:1][C@H:4]1Cl
bonds: broken C1–C2, S3–C4; formed C1–C4
barrier: 2.76 ± 0.02 eV
reaction energy: -0.14 ± 0.02 eV

reactant: C[C@]12[C@H](Cl)[S:3][C@H:2]1[CH2:1]2
product: CC1(C(Cl)[SH:3])[CH:1]=[CH:2]1
bonds: broken C1–H4, C2–S3; formed S3–H4
barrier: 2.82 ± 0.09 eV
reaction energy: 1.11 ± 0.02 eV


reactant: C=N[C:1]1=C(Br)[CH2:2]1
product: C=N[C:1]C(Br)=[CH2:2]
bonds: broken C1–C2
barrier: 0.84 ± 0.02 eV
reaction energy: -0.43 ± 0.02 eV

reactant: BrC1=C(N=[CH2:1])[CH2:2]1
product: BrC1=[CH:2]C/1=N\[CH3:1]
bonds: broken C2–H3; formed C1–H3
barrier: 2.55 ± 0.02 eV
reaction energy: -0.05 ± 0.02 eV

reactant: Br[C:2]1=C(N=[CH2:1])C1
product: Br[C:2]12CC1=N[CH2:1]2
bonds: formed C1–C2
barrier: 2.94 ± 0.02 eV
reaction energy: 1.56 ± 0.02 eV


reactant: C[C:1](S/[CH:3]=C(/S)[OH:4])=[S:2]
product: C[C@@:1]1([SH:2])S[C@@H:3]1C(S)=[O:4]
bonds: broken O4–H5; formed C1–C3, S2–H5
barrier: 1.02 ± 0.02 eV
reaction energy: -0.32 ± 0.02 eV

reactant: CC(=S)S/[CH:1]=C(\O)[SH:2]
product: CC(=S)S[CH2:1]C(O)=[S:2]
bonds: broken S2–H3; formed C1–H3
barrier: 2.01 ± 0.02 eV
reaction energy: -0.52 ± 0.02 eV

reactant: CC(=S)S/C=[C:1](\[OH:2])[SH:3]
product: CC(=S)SC=[C:1]=[O:2].[SH2:3]
bonds: broken C1–S3, O2–H4; formed S3–H4
barrier: 2.29 ± 0.02 eV
reaction energy: 0.67 ± 0.03 eV

reactant: C[C:1](=S)[S:2]/C=C(/S)[OH:3]
product: C[CH:1]=S.SC(C=[S:2])=[O:3]
bonds: broken C1–S2, O3–H4; formed C1–H4
barrier: 2.36 ± 0.03 eV
reaction energy: 1.00 ± 0.02 eV


reactant: C[CH:2](C=[CH2:1])[CH2:3]/C=[CH:4]/N
product: C/[CH:2]=C/[CH2:1][CH:4](N)C=[CH2:3]
bonds: broken C2–C3; formed C1–C4
barrier: 1.72 ± 0.03 eV
reaction energy: 0.10 ± 0.02 eV

reactant: CC([CH:2]=[CH2:1])[CH2:3]/C=[CH:4]/N
product: C[C@@H]1[CH2:2][CH2:1][C@H:4](N)C=[CH:3]1
bonds: broken C3–H5; formed C1–C4, C2–H5
barrier: 2.89 ± 0.02 eV
reaction energy: -0.82 ± 0.02 eV

reactant: C=CC(C)C/[CH:1]=C/[NH2:2]
product: C=CC(C)C[CH2:1]C=[NH:2]
bonds: broken N2–H3; formed C1–H3
barrier: 2.90 ± 0.02 eV
reaction energy: -0.07 ± 0.02 eV

reactant: C[CH:2](C=[CH2:1])[CH2:3]/[CH:4]=C/N
product: C/[CH:2]=C/[CH3:1].NC=[C:4]=[CH2:3]
bonds: broken C2–C3, C4–H5; formed C1–H5
barrier: 2.97 ± 0.03 eV
reaction energy: 1.56 ± 0.02 eV

reactant: C[CH:2](C=[CH2:1])C/[CH:3]=[CH:4]/N
product: C[C:2]1=C[CH2:1][CH:4](N)[CH2:3]C1
bonds: broken C2–H5; formed C1–C4, C3–H5
barrier: 3.32 ± 0.09 eV
reaction energy: -0.95 ± 0.02 eV

reactant: CC(C/[CH:3]=[CH:4]/N)[CH:2]=[CH2:1]
product: C[C@H]1C[C@H:3]2[C@@H:2]1[CH2:1][C@@H:4]2N
bonds: formed C1–C4, C2–C3
barrier: 3.75 ± 0.03 eV
reaction energy: 0.48 ± 0.02 eV


reactant: CSC[C:2]#COC#C[CH3:1]
product: CSC/[CH:2]=[C-]/[O+]=C=C=[CH2:1]
bonds: broken C1–H3; formed C2–H3
barrier: 2.53 ± 0.03 eV
reaction energy: 1.67 ± 0.09 eV